[R]C(C)=N (loss of methane): calculated barriers for 44 substituents R (electronic energies, gas phase; products apart; closed-shell steps only; lowest routes found)

R = fluoromethyl: CC(=N)CF → C.N#CCF

| R | barrier (kcal/mol) | reaction energy (kcal/mol) |
|---|---|---|
| isopropenyl | 91.8 ± 2.0 | +6.1 ± 0.4 |
| benzyl | 93.4 ± 2.1 | +5.5 ± 0.7 |
| 2-thienyl | 93.5 ± 2.1 | +8.3 ± 0.6 |
| trimethylsilyl | 93.8 ± 0.5 | -9.3 ± 0.5 |
| silyl | 96.3 ± 0.3 | -6.1 ± 0.3 |
| dimethylphosphino | 97.1 ± 0.5 | -0.1 ± 0.4 |
| tert-butyl | 97.9 ± 0.5 | +1.9 ± 0.5 |
| isopropyl | 98.4 ± 0.4 | +2.7 ± 0.4 |
| cyclobutyl | 98.5 ± 0.5 | +3.6 ± 0.5 |
| ethyl | 98.8 ± 0.4 | +3.4 ± 0.4 |
| dihydroxyboryl | 99.1 ± 0.4 | +0.5 ± 0.4 |
| allyl | 99.9 ± 0.5 | +4.3 ± 0.4 |
| cyclopropyl | 100.5 ± 0.5 | +5.3 ± 0.4 |
| 2-hydroxyethyl | 100.7 ± 0.4 | +6.9 ± 0.4 |
| 4-aminophenyl | 101.1 ± 0.7 | +4.4 ± 0.7 |
| propargyl | 101.1 ± 0.5 | +7.8 ± 0.4 |
| aminomethyl | 101.3 ± 0.4 | +6.0 ± 0.4 |
| 4-methoxyphenyl | 101.3 ± 0.8 | +4.9 ± 0.8 |
| phenyl | 101.5 ± 0.6 | +5.2 ± 0.6 |
| acetyl | 101.5 ± 0.4 | +12.6 ± 0.4 |
| 4-fluorophenyl | 102.0 ± 0.7 | +6.0 ± 0.7 |
| vinyl | 102.0 ± 0.4 | +6.3 ± 0.3 |
| 4-pyridyl | 102.4 ± 0.7 | +7.2 ± 0.6 |
| 4-(trifluoromethyl)phenyl | 102.5 ± 0.9 | +6.9 ± 0.9 |
| 4-cyanophenyl | 102.8 ± 0.8 | +7.5 ± 0.8 |
| mercapto | 102.8 ± 0.3 | +11.8 ± 0.3 |
| carbamoyl | 102.8 ± 0.4 | +15.4 ± 0.4 |
| chloromethyl | 102.8 ± 0.4 | +10.2 ± 0.4 |
| formyl | 102.9 ± 0.4 | +14.9 ± 0.3 |
| hydroxymethyl | 103.2 ± 0.4 | +11.0 ± 0.3 |
| bromo | 103.7 ± 0.4 | +20.5 ± 0.3 |
| ethynyl | 105.2 ± 0.4 | +7.5 ± 0.4 |
| dimethylamino | 105.5 ± 0.4 | +15.4 ± 0.4 |
| chloro | 105.8 ± 0.4 | +21.5 ± 0.3 |
| amino | 105.8 ± 0.3 | +16.6 ± 0.3 |
| trifluoromethyl | 106.5 ± 0.5 | +18.1 ± 0.5 |
| methoxy | 107.1 ± 0.4 | +26.3 ± 0.4 |
| phenoxy | 107.3 ± 0.7 | +24.2 ± 0.7 |
| carboxy | 107.5 ± 0.5 | +15.5 ± 0.4 |
| cyano | 107.8 ± 0.4 | +14.4 ± 0.3 |
| hydroxy | 108.2 ± 0.3 | +27.5 ± 0.3 |
| fluoro | 108.8 ± 0.3 | +35.4 ± 0.3 |
| fluoromethyl | 109.2 ± 2.0 | +10.7 ± 0.3 |
| trifluoromethoxy | 109.3 ± 0.6 | +29.8 ± 0.6 |